Calculated relative energies of isomers, kJ/mol (gas phase, no zero-point energy; best shapes found; ±2 kJ/mol)

CC(Br)(C=O)ON < NOC(C=O)CBr < C[C@@]1(Br)ON[C@H]1O
0, 23, 30

CC1(C)OC(O)(CO)CN1N < CC1(C)O[C@@H](O)[C@H](O)CN1N < CC(C)(O)N(N)C/C(O)=C/O
0, 11, 63

C=C[C@@]12C[C@@H](CN1)C2=S < C=CC1=[NH+]CC=C([S-])C1 < C=C[C@@]12C[C@H]3CN1[C@]32S
0, 10, 106

N/C(CF)=N/C=O < N[C@@H]1N=CO[C@H]1F < N=COC(F)C=N
0, 19, 88